Easiest reactions found, calculated (electronic energies, gas phase; relative to separate molecules; machine-learned potential, ±3 kJ/mol)

Reactions of N1S[C@@H]2S[C@H]12.PN1[CH-][N+]#CC1
  N#CCN(P)[CH-][S+]1NC2SC21   barrier 95 kJ/mol   ΔE = -121 kJ/mol